Computed reactions and their energies (gas phase, no zero-point energy; closed-shell steps only; ±0.6 kcal/mol)

C[C@@H](O)C1=N[C@H:1](C)[NH:3][O:2]1 → CC(O)C(/N=[C:1](/C)[NH2:3])=[O:2] (rearrangement): broken C1–H4, O2–N3; formed N3–H4; ΔE = -50.0 kcal/mol